Calculated reactions, lowest barriers found (electronic energies, gas phase; products apart; machine-learned potential)

{
 "reactant": "COC(C)(O)N=C=C=O",
 "reactions_kcal_mol": [
  {
   "product": "C=C(O)OC.N#CC=O",
   "reaction_energy": -13.0,
   "barrier": 23.6,
   "error": 0.6
  },
  {
   "product": "CC(=O)N=C=C=O.CO",
   "reaction_energy": 9.5,
   "barrier": 40.2,
   "error": 0.7,
   "type": "loss of methanol"
  }
 ]
}


{
 "reactant": "C=CC(=C)C(=S)C=O",
 "reactions_kcal_mol": [
  {
   "product": "C=CC1=C([S-])C=[O+]C1",
   "reaction_energy": 10.0,
   "barrier": 28.5,
   "error": 2.1,
   "type": "ring closure (ring of 5)"
  },
  {
   "product": "O=CC(=S)C1=CCC1",
   "reaction_energy": 2.9,
   "barrier": 37.7,
   "error": 0.6,
   "type": "ring closure (ring of 4)"
  },
  {
   "product": "C=C1[C-]2C3OC1C[S+]23",
   "reaction_energy": 33.6,
   "barrier": 70.0,
   "error": 0.6
  }
 ]
}